Loss of carbon monoxide: 12 computed examples (gas phase, electronic energies; products apart; closed-shell steps only; from a machine-learned potential)

(barrier, reaction energy; kcal/mol)
N#CC(=S)CC=O | C=C(S)C#N.[C-]#[O+] | 30.3 ± 0.5 | -2.2 ± 0.5
O=CCC=S | C=CS.[C-]#[O+] | 32.6 ± 0.3 | -0.2 ± 0.3
COc1ccc(C(=S)CC=O)cc1 | C=C(S)c1ccc(OC)cc1.[C-]#[O+] | 35.4 ± 0.9 | 5.1 ± 0.9
Nc1ccc(C(=S)CC=O)cc1 | C=C(S)c1ccc(N)cc1.[C-]#[O+] | 35.7 ± 0.8 | 5.7 ± 0.8
C=NC(=O)C(=O)O | O=C=NCO.[C-]#[O+] | 46.1 ± 0.5 | 1.2 ± 0.5
CN(O)/C=C/CC=O | C=CCN(C)O.[C-]#[O+] | 49.6 ± 0.6 | 3.2 ± 0.6
CC(C)(C)C(=S)CC=O | CC(C)(C)C1CS1.[C-]#[O+] | 59.6 ± 0.6 | -0.4 ± 0.6
CCC(C)SC=O | CCC(C)S.[C-]#[O+] | 60.3 ± 0.5 | 6.9 ± 0.5
CC(=S)C=O | C[C]S.[C-]#[O+] | 62.9 ± 0.3 | 49.5 ± 0.3
CNCSC(=O)C(=O)C=O | CNCSC(=O)[C]O.[C-]#[O+] | 63.3 ± 0.7 | 50.1 ± 0.7
C#CCN=C=C(Cl)C=O | C#CCN=C=CCl.[C-]#[O+] | 80.8 ± 0.7 | 5.4 ± 0.6
O=C(Br)C1(CCl)CC1 | ClCC1(Br)CC1.[C-]#[O+] | 84.0 ± 0.6 | 14.1 ± 0.6